Calculated reactions, lowest barriers found (gas phase, no zero-point energy; reactants and products apart; closed-shell steps only; from a machine-learned potential, ±2 kJ/mol)

N=C[C@@H]1C[C@H]1N
  NC1CC=CN1   activation energy 166 kJ/mol   ΔE -70 kJ/mol
  N=CC/C=C/N   activation energy 213 kJ/mol   ΔE -32 kJ/mol
  C=C(N)/C=C\N   activation energy 258 kJ/mol   ΔE -54 kJ/mol
  N/C=C1/CC1N   activation energy 301 kJ/mol   ΔE 63 kJ/mol
  CC(C=N)C=N   activation energy 351 kJ/mol   ΔE -39 kJ/mol


CNC(F)N=S.CONCCN
  CNC(F)NSNCCNOC   activation energy 66 kJ/mol   ΔE -146 kJ/mol


CSC1N=NO1
  CSC=O.N#N   activation energy 74 kJ/mol   ΔE -373 kJ/mol
  CS/C=N/N=O   activation energy 80 kJ/mol   ΔE -20 kJ/mol
  C1=NNO1.C=S   activation energy 220 kJ/mol   ΔE 158 kJ/mol
  CSC1=[NH+][N-]O1   activation energy 233 kJ/mol   ΔE 95 kJ/mol


C/C(F)=C(CN)/N=C/O
  C/C(F)=C(\CN)NC=O   activation energy 148 kJ/mol   ΔE -51 kJ/mol
  C=C(F)C(=C)/N=C/O.N   activation energy 220 kJ/mol   ΔE 51 kJ/mol


CO/C=C(/N)N(C)N
  CO/C=C(/[NH-])[NH+](C)N   activation energy 204 kJ/mol   ΔE 124 kJ/mol


CC(C)(C)C(C)(C)C#N
  C=C(C)C.CC(C)=C=N   activation energy 295 kJ/mol   ΔE 203 kJ/mol
  CC1(C)[C]NCC1(C)C   activation energy 393 kJ/mol   ΔE 163 kJ/mol
  C=C(C)C.CC(C)C#N   activation energy 404 kJ/mol   ΔE 91 kJ/mol
  CC(C)(C)C1(C)CC1=N   activation energy 467 kJ/mol   ΔE 158 kJ/mol